Calculated reactions, lowest barriers found (gas phase, electronic energies; relative to the pair in contact; products in contact; machine-learned potential)

From C=C=CC.C[S-]

| product | barrier (kJ/mol) | reaction energy (kJ/mol) |
|---|---|---|
| [CH2-]/C(=C\C)SC | 52 ± 2 | -7 ± 2 |
| C=[C-]C(C)SC | 63 ± 2 | +59 ± 2 |
| C/C=[C-]\CSC | 122 ± 2 | +66 ± 2 |

From C=C=Cc1ccc(C(F)(F)F)cc1.[O-]O

| product | barrier (kJ/mol) | reaction energy (kJ/mol) |
|---|---|---|
| C=C=[C-]c1ccc(C(F)(F)F)cc1.OO | 6 ± 4 | -15 ± 5 |

From C=C=CC.[CH2-]C#N

| product | barrier (kJ/mol) | reaction energy (kJ/mol) |
|---|---|---|
| CC#N.[CH2-]C#CC | 48 ± 2 | +14 ± 2 |
| [CH2-]/C(=C\C)CC#N | 54 ± 2 | -96 ± 2 |
| C=[C-]C(C)CC#N | 61 ± 2 | -38 ± 2 |
| C/C=[C-]/CCC#N | 63 ± 2 | -26 ± 2 |
| [CH2-]/C(=C/C)CC#N | 66 ± 2 | -74 ± 2 |
| C=[C-]C=C.CC#N | 81 ± 2 | +21 ± 2 |